[R]CC(=C)O (loss of water): calculated barriers for 25 substituents R (gas phase, electronic energies; products apart; closed-shell steps only; lowest routes found)

R = propynyl: C=C(O)CC#CC → C#CCC#CC.O

R,barrier / kcal/mol,reaction energy / kcal/mol
fluoromethyl,82.0 ± 0.4,30.3 ± 0.4
dimethylphosphino,82.1 ± 0.5,29.1 ± 0.5
bromo,82.5 ± 0.3,32.4 ± 0.4
trifluoromethyl,82.6 ± 0.6,30.7 ± 0.6
fluoro,82.6 ± 0.3,32.4 ± 0.3
dihydroxyboryl,82.7 ± 0.5,27.7 ± 0.5
chloro,82.7 ± 0.3,32.7 ± 0.4
difluoromethyl,82.9 ± 0.5,31.3 ± 0.5
propynyl,83.2 ± 0.3,32.2 ± 0.3
tert-butyl,83.2 ± 0.3,28.4 ± 0.3
hydroxy,83.5 ± 0.2,33.0 ± 0.2
isopropyl,83.6 ± 0.3,30.0 ± 0.3
hydroxymethyl,83.6 ± 0.2,30.8 ± 0.2
aminomethyl,83.7 ± 0.4,30.0 ± 0.4
ethyl,83.8 ± 0.2,30.0 ± 0.2
cyclopropyl,84.0 ± 0.3,30.3 ± 0.3
amino,84.0 ± 0.3,33.2 ± 0.4
H,84.3 ± 0.2,30.1 ± 0.2
cyanomethyl,84.7 ± 0.5,31.2 ± 0.5
cyano,84.7 ± 0.4,33.8 ± 0.4
2-thienyl,84.7 ± 0.6,31.4 ± 0.6
cyclobutyl,85.1 ± 0.3,29.6 ± 0.3
trifluoromethoxy,86.3 ± 0.6,32.7 ± 0.6
methoxymethyl,87.0 ± 0.3,32.2 ± 0.3
methylthio,87.7 ± 0.4,33.2 ± 0.4